Isomers, calculated energies in eV (electronic energies, gas phase; best shapes found; ±0.014 eV)

CCC(=C=C=O)C=O  0.00
O=C=C=C1CCOC1  0.18
O=C=C1[C@H]2CCO[C@@H]12  0.31
[O-]C#CC1=CC[OH+]C1  2.61